Calculated reaction energies (gas phase, no zero-point energy; products apart; machine-learned potential)

Start: C[Si](C)(C)OC(=O)CC(=O)O
→ C=C(O)O[Si](C)(C)C.O=C=O: ΔE = +79 ± 3 kJ/mol
→ C[Si](C)(C)O/C(O)=C/C(=O)O: ΔE = +28 ± 3 kJ/mol
→ C[Si](C)(C)O.O=C=CC(=O)O: ΔE = +137 ± 3 kJ/mol
→ CC1(O)CC(=O)O[Si](C)(C)O1: ΔE = -73 ± 3 kJ/mol
Start: O=C(O)CC(=O)Oc1ccncc1
→ C=C(O)Oc1ccncc1.O=C=O: ΔE = +68 ± 4 kJ/mol
→ O.O=C=CC(=O)Oc1ccncc1: ΔE = +128 ± 4 kJ/mol
→ CC(=O)Oc1ccncc1.O=C=O: ΔE = -36 ± 4 kJ/mol
→ O=C1C=C(O)O[C@@H]2C=NC=C[C@H]2O1: ΔE = +200 ± 4 kJ/mol
Start: C=C(C)OC(=O)CC(=O)O
→ C=C(C)OC(=C)O.O=C=O: ΔE = +72 ± 2 kJ/mol
→ C#CC.O=C(O)CC(=O)O: ΔE = +113 ± 2 kJ/mol
→ C=C=C.O=C(O)CC(=O)O: ΔE = +119 ± 2 kJ/mol
→ CC1COC(=O)CC(=O)O1: ΔE = +19 ± 2 kJ/mol
→ C=C(C)OC(=O)C=C(O)O: ΔE = +54 ± 2 kJ/mol
→ C=C(C)O.O=C=CC(=O)O: ΔE = +115 ± 2 kJ/mol
→ C=C(C)OC(C)=O.O=C=O: ΔE = -34 ± 2 kJ/mol